Calculated barriers (electronic energies, gas phase; relative to the pair in contact; from a machine-learned potential, ±2 kJ/mol)

**C=[O+]C.CCCC(=O)OC(C)=O**

| product | barrier (kJ/mol) | kind |
|---|---|---|
| CCCC(=O)O/C(C)=[O+]\COC | 3 | addition |
| C=[O+]COC(CCC)OC(C)=O | 128 | addition |
| C=O.CCC/C(OC)=[O+]/C(C)=O | 225 | substitution at carbon |